[R][SiH2]Cl with methylborane: computed barriers against R (gas phase, no zero-point energy; reactants and products apart; lowest routes found; machine-learned potential, ±0.5 kcal/mol)

R = difluoromethyl: BC.FC(F)[SiH2]Cl → CBCl.FC(F)[SiH3]

| R | barrier relative to R = H (kcal/mol) | reaction energy (kcal/mol) |
|---|---|---|
| H | 0 | -3 |
| carboxymethyl | 1 | -2 |
| dimethylamino | -3 | 3 |
| ethynyl | -1 | -3 |
| ethyl | 0 | -1 |
| chloromethyl | 0 | -1 |
| cyclobutyl | -1 | 0 |
| methoxy | -1 | 2 |
| vinyl | -2 | -1 |
| difluoromethyl | -1 | -3 |
| fluoromethyl | 1 | -2 |
| acetoxy | 1 | -1 |
(R = H: 14 kcal/mol)